Calculated barriers (electronic energies, gas phase; relative to separate molecules; ±0.8 kcal/mol)

**C1CC2=C(O1)S2.C=NCC1NO1**

| product | barrier (kcal/mol) |
|---|---|
| C(=N\C[C@]12OCC[C@H]1S2)/[C@@H]1NO1 | 5.3 |